Calculated start, saddle point and product (gas phase, electronic energies; ±0.6 kcal/mol)

CCCC(Cl)(Cl)C(C)N → CC/C=C(\Cl)C(C)N.Cl (loss of hydrogen chloride)

Reactant (Å):
C 1.1 3.2 0.3
C -0.0 2.2 -0.1
C 0.4 0.8 0.2
C -0.7 -0.3 -0.2
Cl -2.2 0.1 0.6
Cl -0.9 -0.3 -2.0
C -0.2 -1.7 0.2
C -1.2 -2.8 -0.1
N 1.1 -2.0 -0.3
H 0.8 4.2 0.1
H 2.0 2.9 -0.2
H 1.3 3.1 1.4
H -0.2 2.3 -1.2
H -0.9 2.5 0.4
H 1.3 0.5 -0.2
H 0.5 0.7 1.3
H -0.1 -1.7 1.3
H -0.9 -3.8 0.3
H -1.4 -2.9 -1.1
H -2.2 -2.6 0.4
H 1.5 -2.8 0.1
H 1.0 -2.1 -1.3

Transition state (Å), 48.1 kcal/mol above it:
C 1.2 3.1 0.2
C -0.1 2.2 0.2
C 0.3 0.8 0.1
C -0.7 -0.3 0.2
Cl -2.3 0.2 -0.0
Cl 0.1 -0.7 -2.5
C -0.4 -1.7 0.5
C -1.3 -2.7 -0.1
N 1.0 -1.9 0.3
H 0.9 4.2 0.2
H 1.7 2.9 -0.8
H 1.8 2.9 1.0
H -0.7 2.5 -0.7
H -0.7 2.4 1.1
H 0.6 0.5 -1.0
H 1.2 0.4 0.7
H -0.6 -1.7 1.6
H -1.0 -3.7 0.2
H -1.2 -2.6 -1.2
H -2.4 -2.6 0.1
H 1.3 -2.8 0.7
H 1.2 -1.9 -0.7

Product (Å), at 13.5 kcal/mol:
C 1.1 3.0 -0.0
C -0.1 2.2 0.2
C 0.2 0.7 0.4
C -0.7 -0.2 0.5
Cl -2.4 0.2 0.5
Cl 0.6 -0.3 -2.9
C -0.4 -1.7 0.8
C -1.2 -2.6 -0.2
N 1.0 -1.9 0.7
H 0.9 4.1 -0.2
H 1.7 2.7 -0.9
H 1.8 3.0 0.8
H -0.8 2.3 -0.7
H -0.7 2.6 1.0
H 0.2 0.0 -1.7
H 1.2 0.4 0.4
H -0.8 -1.9 1.8
H -1.0 -3.6 0.0
H -0.9 -2.4 -1.2
H -2.3 -2.5 -0.1
H 1.2 -2.8 1.1
H 1.3 -1.9 -0.2

Bond lengths, start to saddle to product (Å; atoms in order): C3–H15 1.09, 1.17, 2.24; C4–Cl6 1.80, 2.86, 3.71; Cl6–H15 2.88, 1.99, 1.29


O=C(Br)[C@]12CO[C@H](C1)O2 → C=COCC(=O)C(=O)Br

Reactant (Å):
O 1.9 1.9 0.1
C 1.6 0.9 -0.4
Br 2.9 -0.2 -1.4
C 0.3 0.2 -0.2
C -0.9 1.0 0.1
O -1.9 -0.0 0.1
C -1.0 -1.1 -0.2
C 0.1 -1.0 0.8
O -0.2 -0.7 -1.2
H -1.1 1.7 -0.8
H -0.9 1.6 1.0
H -1.6 -2.0 -0.4
H -0.1 -0.7 1.9
H 0.9 -1.7 0.7

Transition state (Å), 31.9 kcal/mol above it:
O 1.7 2.1 0.1
C 1.6 0.9 -0.3
Br 3.2 -0.1 -0.8
C 0.3 0.1 -0.4
C -0.9 1.0 0.0
O -1.9 -0.0 0.2
C -1.3 -1.1 0.2
C 0.1 -1.1 0.5
O 0.1 -0.4 -1.6
H -1.2 1.7 -0.7
H -0.8 1.5 1.0
H -1.9 -2.0 0.2
H 0.2 -0.9 1.6
H 0.7 -1.9 0.2

Product (Å), at -6.9 kcal/mol:
O 1.5 2.5 -0.0
C 1.6 1.6 -0.7
Br 3.2 1.3 -1.8
C 0.5 0.5 -0.9
C -0.7 0.8 -0.0
O -1.7 -0.2 -0.2
C -1.4 -1.4 0.5
C -0.4 -1.7 1.2
O 0.6 -0.4 -1.7
H -1.1 1.7 -0.3
H -0.3 0.9 1.0
H -2.3 -2.0 0.3
H 0.5 -1.1 1.3
H -0.4 -2.7 1.6

Bond lengths, start to saddle to product (Å; atoms in order): C4–C8 1.55, 1.55, 3.21; C7–O9 1.45, 2.46, 3.16


CC1=N/C(=N\CON)C1=O → CC(=N)C(=O)C1=NCON1

Reactant (Å):
C -1.0 -0.1 -3.4
C -0.5 -0.3 -2.0
N -0.1 0.6 -1.2
C 0.3 -0.4 -0.2
N 0.8 -0.4 1.0
C 1.1 0.9 1.5
O 1.3 0.8 2.9
N 0.1 0.5 3.5
C -0.1 -1.5 -1.2
O -0.2 -2.7 -1.2
H -1.1 0.9 -3.6
H -2.0 -0.5 -3.4
H -0.4 -0.6 -4.1
H 2.0 1.3 1.1
H 0.2 1.6 1.4
H 0.2 -0.5 3.7
H 0.1 0.9 4.4

Transition state (Å), 35.4 kcal/mol above it:
C -2.0 -0.2 -2.4
C -1.2 0.1 -1.1
N -1.2 1.0 -0.3
C 0.7 -0.3 0.3
N 1.9 -0.1 0.1
C 2.5 0.6 1.2
O 1.5 0.7 2.3
N 0.3 0.3 1.7
C -0.4 -1.0 -0.4
O -0.8 -2.1 -0.0
H -2.6 0.7 -2.6
H -2.6 -1.0 -2.3
H -1.3 -0.4 -3.2
H 3.4 0.1 1.6
H 2.8 1.6 0.9
H -0.2 -0.4 2.3
H -0.3 1.0 1.3

Product (Å), at -20.0 kcal/mol:
C -2.3 -0.4 -1.9
C -1.3 0.2 -1.0
N -1.4 1.4 -0.5
C 0.8 -0.2 0.4
N 2.1 -0.2 0.1
C 2.7 0.4 1.3
O 1.7 0.4 2.3
N 0.5 0.4 1.6
C -0.2 -0.7 -0.5
O -0.2 -1.9 -0.9
H -3.0 0.4 -2.2
H -2.8 -1.3 -1.5
H -1.8 -0.7 -2.8
H 3.6 -0.1 1.6
H 3.0 1.5 1.0
H -0.1 -0.2 2.2
H -0.7 1.6 0.1

Bond lengths, start to saddle to product (Å; atoms in order): N3–C4 1.47, 2.44, 2.95; N8–H17 1.01, 1.06, 2.28; N3–H17 5.63, 1.84, 1.02; C4–N8 3.83, 1.51, 1.41